Calculated reactions, lowest barriers found (gas phase, no zero-point energy; relative to separate molecules; products apart, ions in contact)

N/C=C(/F)SC=O
→ OC1NC=C(F)S1: ΔE 2.1 ± 0.5 kcal/mol; activation energy 48.3 ± 0.5 kcal/mol
→ N=C[C-](F)/[S+]=C\O: ΔE 47.6 ± 0.5 kcal/mol; activation energy 57.2 ± 2.1 kcal/mol
→ N/C=C(/F)OC=S: ΔE 12.7 ± 0.5 kcal/mol; activation energy 57.7 ± 0.5 kcal/mol
→ NC=C=S.O=CF: ΔE 19.8 ± 0.5 kcal/mol; activation energy 57.8 ± 0.5 kcal/mol
→ N=CC(F)SC=O: ΔE -0.7 ± 0.5 kcal/mol; activation energy 64.0 ± 0.5 kcal/mol


C=C=C/C=C/N.CCOC(=S)Br
→ C=C1C=C[C@@H](N)[C@@](Br)(OCC)S1: ΔE -45.2 ± 0.8 kcal/mol; activation energy 13.4 ± 0.8 kcal/mol
→ C=C=C[C@@H](C=N)[C@](S)(Br)OCC: ΔE -7.8 ± 0.8 kcal/mol; activation energy 18.2 ± 0.8 kcal/mol
→ CCOC(S)(Br)CC#C/C=C/N: ΔE -15.1 ± 0.8 kcal/mol; activation energy 36.1 ± 0.8 kcal/mol


COC(C)OC=O
→ C=COC.O=CO: ΔE 19.3 ± 0.3 kcal/mol; activation energy 42.3 ± 0.3 kcal/mol
→ COC(C)O.[C-]#[O+]: ΔE 9.4 ± 0.3 kcal/mol; activation energy 71.1 ± 0.3 kcal/mol
→ C=COC=O.CO: ΔE 28.2 ± 0.3 kcal/mol; activation energy 74.4 ± 0.3 kcal/mol


CCONON.O=C1CN=C1P
→ C=[N+]=C(P)C(N)=O.CCON[O-]: ΔE -29.9 ± 2.2 kcal/mol; activation energy 32.7 ± 0.8 kcal/mol
→ CCONONC(=O)C/N=C/P: ΔE -33.5 ± 0.8 kcal/mol; activation energy 40.0 ± 0.9 kcal/mol